Isomers by computed energy, eV (gas phase, electronic energies; best shapes found; ±0.016 eV)

isomer,energy
C=NC(=N)F,0.00
FC1=NNC1,1.47
FCC1=NN1,2.28
C=NN[C]F,2.35
FC12CN1N2,2.65